Addition: 15 computed examples (gas phase, no zero-point energy; relative to separate molecules; closed-shell steps only)

barrier, reaction energy in kJ/mol
C#CCC#C.C=CC(=C)C → C#CC=C=CC(C)C(=C)C: 150 ± 2, -111 ± 2
C#CS.CS → C=C(S)SC: 200 ± 9, -168 ± 2
Br.C#CCCO → OCC/C=C/Br: 175 ± 2, -126 ± 2
C#CCC#C.Cl → C#CC/C=C/Cl: 194 ± 2, -133 ± 2
C#CO.CCO → C=C(O)OCC: 167 ± 1, -206 ± 1
C#CN.c1cc[nH]c1 → NC#CC1C=CCN1: 222 ± 2, 18 ± 2
C#CC#CC.S → C=C=C=C(C)S: 189 ± 2, -97 ± 2
C#CP(C)C.C=COC → C#CP(C)CC(C)OC: 339 ± 3, -86 ± 3
C#CC(=O)OC.O → COC(=O)/C=C\O: 318 ± 1, -186 ± 1
C=C1SC(C)S1.N[C@@]1(F)O[C@@H]1Cl → C[C@H]1S[C@](C)(N[C@@]2(F)O[C@@H]2Cl)S1: 201 ± 4, -71 ± 4
C#COC(F)(F)F.O → C=C(O)OC(F)(F)F: 184 ± 2, -186 ± 2
C#Cc1ccncc1.CS → C#CC1=CC(CS)N=CC1: 293 ± 3, 27 ± 3
C#CC(N)=O.Nc1ccccc1 → C#C[C@@](N)(O)[C@@H]1C=CC=CC1=N: 176 ± 4, 116 ± 4
C#COC(F)(F)F.CNC → [CH-]=C(OC(F)(F)F)[NH+](C)C: 62 ± 3, 26 ± 3
C#CO.CCO → CCO/C=C/O: 192 ± 1, -154 ± 1